Calculated relative energies of isomers, kcal/mol (electronic energies, gas phase; best shapes found; ±0.6 kcal/mol)

| isomer | energy |
|---|---|
| C=CN(C)CCC(C)=O | 0.0 |
| C=CN(C)C/C=C(/C)O | 6.1 |
| CC1=CCN(C)CCO1 | 7.8 |
| C=C1CCN(C)CCO1 | 8.4 |

| isomer | energy |
|---|---|
| C[SiH2]N(C)/C=C/C(=O)O | 0.0 |
| CN(/C=C/C(=O)O)C[SiH3] | 32.0 |
| OC(O)=CC1CN1C[SiH3] | 63.3 |

| isomer | energy |
|---|---|
| C=C1C(=S)N(S)CCCN1C | 0.0 |
| C=C(C1=NSS1)N(C)CCC | 5.7 |
| C=CC(=S)N(S)CCCN=C | 14.6 |
| C=CCN(C)C(=C)/C(S)=N/S | 18.6 |

| isomer | energy |
|---|---|
| CCC(=O)OCSC=O | 0.0 |
| CCC1OCSC(=O)O1 | 3.2 |
| O[C@@]12CC[C@@H](OCS1)O2 | 9.5 |
| C/C=C/OCSC(=O)O | 12.3 |
| C/C=C\OCSC(=O)O | 14.4 |